Calculated start, saddle point and product (gas phase, electronic energies; ±0.6 kcal/mol)

C/C(Cl)=C1/OCC1S → C[C@@H](Cl)[C@@]12OC[C@@H]1S2

Reactant (Å):
C -1.552 0.725 1.497
C -0.357 1.198 0.744
Cl -0.016 2.894 0.799
C 0.452 0.405 0.050
O 1.583 0.740 -0.666
C 1.754 -0.641 -1.097
C 0.517 -1.062 -0.283
S -0.866 -1.824 -1.149
H -1.660 -0.353 1.387
H -1.459 0.969 2.555
H -2.458 1.200 1.122
H 1.643 -0.732 -2.175
H 2.709 -1.040 -0.764
H 0.734 -1.711 0.563
H -1.063 -0.811 -2.002

Transition state (Å), 44.3 kcal/mol above it:
C -1.569 0.594 1.392
C -0.642 1.011 0.276
Cl -0.544 2.728 -0.019
C 0.531 0.278 0.043
O 1.657 0.654 -0.493
C 1.914 -0.747 -0.975
C 0.568 -1.160 -0.337
S -0.859 -1.436 -1.424
H -1.600 -0.493 1.450
H -1.237 1.010 2.341
H -2.571 0.954 1.177
H 1.919 -0.748 -2.059
H 2.836 -1.108 -0.531
H 0.641 -1.894 0.464
H -1.083 0.314 -0.725

Product (Å), at 2.8 kcal/mol:
C -1.912 0.219 1.004
C -0.882 0.882 0.118
Cl 0.046 2.090 1.082
C 0.109 -0.047 -0.500
O 1.036 0.504 -1.407
C 2.073 -0.380 -0.889
C 1.065 -1.029 0.051
S -0.281 -1.785 -0.907
H -2.545 -0.436 0.409
H -1.428 -0.377 1.775
H -2.524 0.979 1.480
H 2.507 -1.003 -1.666
H 2.826 0.207 -0.366
H 1.222 -1.322 1.077
H -1.351 1.456 -0.680

Bond lengths, start to saddle to product (Å; atoms in order): S8–H15 1.34, 1.90, 3.42; C2–H15 3.48, 1.30, 1.09; C4–S8 2.85, 2.65, 1.83